Loss of formaldehyde, calculated barrier and reaction energy (electronic energies, gas phase; products apart; closed-shell steps only; machine-learned potential)

barrier, reaction energy in kJ/mol
- C=C(C(=O)OC)C(F)=S → C=C(C=O)C(F)=S.C=O: 348 ± 3, +143 ± 3
- COC(=C=NCO)C(C)Br → C=O.COC(=C=N)C(C)Br: 216 ± 3, +76 ± 3
- OCNCPS → C=O.NCPS: 182 ± 2, +69 ± 2
- CC=C=C(Br)C(F)CO → C/C=C/C(Br)=C\F.C=O: 191 ± 3, +31 ± 3
- C=C=C(O)OCOCC → C=C(CC)C(=O)O.C=O: 272 ± 2, -169 ± 2
- C=C(C)C(=C=O)CO → C=C(C)C#CO.C=O: 222 ± 1, +213 ± 1
- CN1OCSC1=S → C=O.CN1SC1=S: 189 ± 2, +91 ± 2
- C=C(C)C(=C=O)CO → C=C(C)C=C=O.C=O: 278 ± 1, +80 ± 1
- COC(C)=C=C(O)O → C=O.CC#CC(O)O: 223 ± 2, +72 ± 1
- C=C(CO)OCC(C)C[SiH3] → C=COCC(C)C[SiH3].C=O: 445 ± 3, +91 ± 3